Addition: 6 computed examples (gas phase, no zero-point energy; relative to separate molecules; closed-shell steps only; ±4 kJ/mol)

(barrier; kJ/mol)
O=C=C1N=C[C]N1.OC(P)=C=CS → O=C=C1N=CC(PC(O)=C=CS)N1: 47
BrC1=C[C@@H]2C[C@H]12.O=C(Br)C#CO → O=C=C(C(=O)Br)[C@]1(Br)C[C@@H]2C[C@@H]21: 50
O/C(F)=C(/O)S.On1o[nH]snc(F)c1=S → O=C(F)[C@@](O)(S)[C@@]1(F)NSNON(O)C1=S: 88
BrC1=CNOC1.C1=C(C2CN2)P1 → Br[C@@H]1CON[C@H]1[C@@H]1P=C1[C@@H]1CN1: 90
C=C1C(=C)C1N.NP1CO1 → CC1=C(C[C@@H]2OP2N)[C@H]1N: 229
C/C(O)=C(/C)Cl.CN(C)CO → C[C@@H](O)[C@@](C)(Cl)OCN(C)C: 254